Isomers by computed energy, kcal/mol (gas phase, electronic energies; best shapes found; from a machine-learned potential)

NSN1CC=C[SiH]1O < NSNC1C=C[SiH2]O1 < NS/N=C/C=C\[SiH2]O < C1[SiH2]ON2CC1NS2 < NSN1CC=C[SiH2]O1
0.0, 31.2 ± 0.6, 34.1 ± 0.6, 65.6 ± 0.6, 69.0 ± 0.6

C=C(C=O)C(C)(C)C < C=C=COC(C)(C)C < C#CCOC(C)(C)C
0.0, 32.9 ± 0.3, 36.0 ± 0.3

BOC1=NN=C(C)OCC1 < CC1=N[NH+]2[BH2-]C2(CC=O)O1 < B[C@]12CCO[C@](C)(N=N1)O2 < BC1=NNC(C)(OC=C)O1 < B=C1N=NC(C)(OCC)O1 < [BH2-]=C1N=NC(C)(OC=C)[OH+]1
0.0, 13.9 ± 0.8, 27.8 ± 0.7, 28.5 ± 0.7, 60.2 ± 0.7, 75.2 ± 0.7

C=C(C)c1ccc(Br)s1 < C/C=C/c1ccc(Br)s1 < C=CCc1ccc(Br)s1 < Brc1ccc(C2CC2)s1 < C=C/C=C1\CC=C(Br)S1 < BrC12C=CC(=CCC1)S2 < S=C(Br)C=C=CC1CC1 < S/C(Br)=C\C=C=C1CC1
0.0, 0.3 ± 0.6, 6.0 ± 0.6, 11.2 ± 0.6, 18.5 ± 0.6, 49.0 ± 0.6, 52.4 ± 0.6, 66.9 ± 0.6

CC1=CC(N)S1 < C=C=CC(N)S < C=C=CC([NH3+])[S-]
0.0, 18.6 ± 0.4, 39.5 ± 0.4

CCC(C)(Br)N(C)C < CN(C)C(C)(C)CBr < C[NH+](C)C(C)(C)[CH-]Br
0.0, 9.8 ± 0.6, 63.8 ± 0.6

CC[C@H]1CC[C@](C)(O)O1 < CCC(O)CCC(C)=O < CCC(O)C/C=C(/C)O < CC[C@H]1C[C@@H]([C@@H](C)O)O1
0.0, 5.3 ± 0.4, 13.0 ± 0.4, 24.8 ± 0.4

FC(F)c1ccc(S)s1 < FC(F)C1=CCC(=S)S1 < FC(F)=C1C=CC(S)S1 < FC(F)c1ccc([S-])[sH+]1
0.0, 8.1 ± 0.6, 21.1 ± 0.6, 44.5 ± 0.6

CC=C=C=C(C)C(=N)CC < CC=C=C=C(C)/C(N)=C/C < C=CC1(N)C(C)=C1/C=C\C < CC1=C(N)[C@H](C)[C@H](C)C#C1
0.0, 1.8 ± 0.7, 14.3 ± 0.7, 21.4 ± 0.8

N#CCc1ccc(C#N)s1 < N#C/C=C1\C=CC(C#N)S1 < N#C/C=C1/C=CC(C#N)S1 < C=C1C=CC(C#N)(C#N)S1 < N#Cc1ccc(C2C=N2)s1 < N#CC=C=CC(=S)CC#N < N#CCC=C=CC(=S)C#N
0.0, 15.3 ± 0.7, 15.5 ± 0.7, 27.9 ± 0.7, 40.2 ± 0.7, 46.8 ± 0.7, 49.2 ± 0.7